Easiest reactions found, calculated (gas phase, electronic energies; products apart; closed-shell steps only)

N=C1CC=NNN1O
- N=C(C/C=N\N)N=O: activation energy 49.2 ± 0.6 kcal/mol, energy change +7.4 ± 2.1 kcal/mol
- N=NC1C/C(=N/O)N1: activation energy 58.6 ± 0.8 kcal/mol, energy change +0.8 ± 0.6 kcal/mol
- NC1=CC=NNN1O: activation energy 64.7 ± 0.6 kcal/mol, energy change -4.3 ± 0.6 kcal/mol
- [NH-]C1=CC=NN[NH+]1O: activation energy 67.1 ± 0.6 kcal/mol, energy change +23.6 ± 0.6 kcal/mol

O=C1C=C(F)C1=S
- O=C=CC(F)=C=S: activation energy 29.8 ± 0.5 kcal/mol, energy change +11.6 ± 0.5 kcal/mol
- O=C1[C@H]2[C@@]3(F)S[C@@]123: activation energy 66.7 ± 0.6 kcal/mol, energy change +63.8 ± 0.6 kcal/mol
- FC1=CC1=S.[C-]#[O+]: activation energy 74.9 ± 0.5 kcal/mol, energy change +28.3 ± 0.5 kcal/mol

C=C(Br)C1C=C1O
- C=C(Br)/C=C/[C]O: activation energy 26.8 ± 0.5 kcal/mol, energy change +7.9 ± 0.5 kcal/mol
- C/C(Br)=C\C=C=O: activation energy 30.4 ± 0.5 kcal/mol, energy change -43.3 ± 0.5 kcal/mol
- C=C(Br)CC=C=O: activation energy 59.0 ± 0.5 kcal/mol, energy change -38.4 ± 0.5 kcal/mol

C#CCC(CC=O)COC
- COC[C@H]1C=C=C[C@@H](O)C1: activation energy 56.2 ± 0.4 kcal/mol, energy change +18.9 ± 0.4 kcal/mol
- C#C/C=C/COC.C=CO: activation energy 58.5 ± 0.4 kcal/mol, energy change +32.8 ± 0.4 kcal/mol
- C=C1CC(COC)C=CO1: activation energy 66.0 ± 2.0 kcal/mol, energy change -19.7 ± 0.4 kcal/mol